Calculated relative energies of isomers, kJ/mol (gas phase, electronic energies; best shapes found; ±3 kJ/mol)

NOC12CN(CCC1=O)PO2 < O=C1C[C@@H]2NC[C@@]1(OP)ON2 < NOC1(OP)CN=CCC1=O < O[C@@]12CC=NC[C@@]1(OP)ON2 < NO[C@@]1(OP)C=N[C@@H]2C[C@@]21O
0, 72, 85, 181, 182

O=S1(=O)OCC(Cl)O1 < O=S(=O)(O)O/C=C/Cl < O=S1(O)(O)OC=C1Cl < O=S1(O)(O)O/C1=C/Cl
0, 32, 280, 323

CC(=O)C/C=C/S(C)=O < CC1C=CC(S(C)=O)O1 < CS(=O)CC1CC(=O)C1 < [CH2-]/C=C/[S+](C)OC(C)=O < [CH2-][S+](O)/C=C/CC(C)=O
0, 9, 12, 40, 128

CC#C/C=C/c1ccco1 < C=C=C=CCc1ccco1 < CC1=C=CC=C2OC=CC12
0, 73, 140

CC[C@@]1(C)SC[C@H]1C < C=C(C)CSCCC < C=C(CC)SCCC < C=C([CH-]C)[SH+]CCC
0, 20, 22, 327

CC1=C[C@@H](C)[Si@H](C)[SiH2]C1 < C[C@@H]1[C@H]2[C@@H](C)C[SiH2][Si@]21C < C[C@@H]1C[C@@]2(C)C[SiH2][Si@@]12C < C[C@@H]1[C@H]2[C@@H](C)C[Si@H]2[Si@H]1C
0, 57, 76, 85